Computed reactant, transition state and product (gas phase, no zero-point energy; from a machine-learned potential, ±0.6 kcal/mol)

C=[N+]([O-])[O-].CN(C)C=N → C=[N+]([O-])OC.C[N-]C=N (substitution at carbon)

19
reactant, positions in Å
C -0.56 -1.05 -0.70
N -0.53 -2.21 -1.26
N -1.02 -0.86 0.57
C -0.66 0.35 1.27
C -1.30 -2.02 1.38
H -0.26 -0.12 -1.19
H -0.21 -2.08 -2.21
H 0.24 0.21 1.87
H -0.49 1.17 0.57
H -1.48 0.63 1.94
H -0.39 -2.40 1.87
H -1.69 -2.81 0.74
H -2.02 -1.76 2.14
C 2.41 2.25 -1.03
N 1.09 2.31 -1.09
O 0.45 1.66 -2.00
O 0.43 3.00 -0.23
H 2.91 1.66 -1.77
H 2.89 2.81 -0.25

19
transition state, 48.2 kcal/mol above the reactant
C -0.71 -1.91 -0.90
N -0.76 -3.22 -0.97
N -0.97 -1.17 0.17
C -0.32 0.83 0.29
C -1.29 -1.92 1.37
H -0.43 -1.31 -1.77
H -0.51 -3.49 -1.92
H 0.63 0.40 0.57
H -0.58 0.90 -0.74
H -1.09 0.93 1.04
H -0.51 -2.65 1.62
H -2.21 -2.49 1.26
H -1.40 -1.22 2.20
C 2.35 2.93 -0.08
N 1.10 2.78 -0.47
O 0.70 2.85 -1.66
O 0.20 2.51 0.49
H 3.07 3.16 -0.84
H 2.56 2.82 0.96

19
product, 36.5 kcal/mol relative to the reactant
C -1.08 -2.18 -0.79
N -1.16 -3.50 -0.86
N -1.29 -1.41 0.26
C 0.02 1.24 0.11
C -1.66 -2.17 1.44
H -0.80 -1.61 -1.69
H -0.93 -3.78 -1.81
H 0.77 0.45 0.09
H -0.50 1.30 -0.83
H -0.67 1.05 0.92
H -0.90 -2.91 1.72
H -2.59 -2.74 1.29
H -1.81 -1.48 2.28
C 2.70 3.32 -0.03
N 1.58 2.88 -0.53
O 1.25 2.81 -1.71
O 0.65 2.50 0.45
H 3.42 3.70 -0.72
H 2.82 3.26 1.04

Bond lengths, start to saddle to product (Å; atoms in order): N3–C4 1.45, 2.11, 2.96; C4–O17 3.24, 1.77, 1.45


C[C@H](Cl)[C@@]1(C)OCN(C)S1 → C=CC1(C)OCN(C)S1.Cl (loss of hydrogen chloride)

22
reactant, positions in Å
C 1.42 1.61 1.22
C 0.71 0.43 1.84
Cl 1.91 -0.65 2.61
C -0.15 -0.39 0.86
C -0.85 -1.56 1.53
O -1.11 0.54 0.35
C -1.23 0.41 -1.04
N 0.12 0.31 -1.56
C 0.11 -0.07 -2.97
S 0.80 -0.98 -0.59
H 1.99 2.13 1.98
H 0.69 2.29 0.80
H 2.09 1.28 0.43
H 0.05 0.75 2.64
H -1.34 -1.22 2.44
H -0.15 -2.35 1.78
H -1.60 -1.96 0.85
H -1.83 -0.48 -1.30
H -1.71 1.32 -1.41
H 1.14 -0.18 -3.32
H -0.43 -1.01 -3.15
H -0.36 0.73 -3.54

22
transition state, 59.2 kcal/mol above the reactant
C 1.61 1.39 0.97
C 0.59 0.62 1.51
Cl 2.42 -0.90 2.68
C -0.20 -0.45 0.80
C -0.61 -1.63 1.65
O -1.36 0.35 0.47
C -1.51 0.49 -0.93
N -0.18 0.44 -1.52
C -0.23 0.30 -2.97
S 0.51 -0.98 -0.77
H 1.82 2.34 1.44
H 1.82 1.29 -0.09
H 2.30 0.57 1.57
H 0.23 0.83 2.51
H -0.98 -1.27 2.61
H 0.24 -2.27 1.83
H -1.40 -2.17 1.14
H -2.15 -0.32 -1.31
H -1.96 1.46 -1.13
H 0.79 0.23 -3.35
H -0.80 -0.58 -3.29
H -0.69 1.20 -3.38

22
product, 19.6 kcal/mol relative to the reactant
C 1.73 1.25 1.02
C 0.53 0.80 1.39
Cl 3.21 -1.44 2.88
C -0.29 -0.26 0.70
C -0.53 -1.45 1.62
O -1.55 0.34 0.38
C -1.71 0.53 -1.01
N -0.39 0.57 -1.60
C -0.45 0.45 -3.06
S 0.38 -0.82 -0.89
H 2.21 2.04 1.58
H 2.23 0.87 0.14
H 2.54 -0.49 2.33
H 0.03 1.22 2.26
H -0.99 -1.09 2.54
H 0.41 -1.94 1.88
H -1.20 -2.16 1.15
H -2.31 -0.30 -1.42
H -2.22 1.48 -1.17
H 0.56 0.45 -3.46
H -0.97 -0.45 -3.39
H -0.97 1.33 -3.44

Changing bonds at start, saddle and product (Å; atoms numbered as listed): C1–H13 1.09, 1.23, 2.33; C2–Cl3 1.79, 2.66, 3.80; Cl3–H13 2.92, 1.85, 1.29


C[C@@]1(P)OC[C@H]1C=S → CC(=P)OC/C=C/S

17
reactant, positions in Å
C -0.53 0.38 -1.59
C 0.49 0.16 -0.48
P 1.94 -0.81 -1.12
O 0.97 1.43 0.04
C 0.32 1.20 1.30
C -0.09 -0.23 0.92
C -1.53 -0.58 0.99
S -2.12 -2.00 1.47
H -0.99 -0.57 -1.88
H -0.03 0.81 -2.46
H -1.31 1.07 -1.27
H 2.49 -1.10 0.14
H 1.26 -2.04 -1.22
H -0.52 1.88 1.45
H 1.01 1.29 2.14
H 0.50 -1.00 1.40
H -2.22 0.20 0.67

17
transition state, 32.5 kcal/mol above the reactant
C -0.48 0.63 -1.54
C 0.64 0.20 -0.63
P 1.43 -1.30 -1.10
O 1.21 1.24 0.11
C 0.27 1.31 1.21
C -0.09 -0.15 1.29
C -1.26 -0.79 0.96
S -1.19 -2.44 0.62
H -1.05 -0.24 -1.88
H -0.05 1.12 -2.41
H -1.15 1.33 -1.05
H 2.35 -1.34 -0.03
H 0.21 -2.12 -0.38
H -0.58 1.94 0.96
H 0.79 1.70 2.08
H 0.72 -0.78 1.63
H -2.13 -0.22 0.67

17
product, -3.2 kcal/mol relative to the reactant
C -0.13 0.71 -1.83
C 1.17 0.38 -1.17
P 2.39 -0.41 -2.05
O 1.37 0.79 0.10
C 0.23 0.93 0.97
C -0.30 -0.39 1.38
C -1.59 -0.72 1.25
S -2.36 -2.22 1.72
H -0.10 0.41 -2.87
H -0.32 1.79 -1.79
H -0.97 0.20 -1.35
H 3.31 -0.46 -0.97
H -1.26 -2.82 2.18
H -0.54 1.54 0.50
H 0.63 1.48 1.82
H 0.41 -1.09 1.81
H -2.30 -0.02 0.81

Changing bonds at start, saddle and product (Å; atoms numbered as listed): C2–C6 1.57, 2.08, 3.05; P3–H13 1.42, 1.64, 6.08; S8–H13 4.31, 1.75, 1.34